Isomers, calculated energies in kJ/mol (electronic energies, gas phase; best shapes found; machine-learned potential, ±3 kJ/mol)

B/C(CC)=C(\Cl)SC  0
CCC([BH2-]Cl)=C=[S+]C  14
BCC/C=C(/Cl)SC  29

O=CC1=CC(CF)C=C1  0
FC/C=C/c1ccoc1  9
C#CC(/C=C/CF)=C/O  160
C#CC(C=O)/C=C/CF  165
C=C1[C@@H](/C=C/F)[C@H]1C=O  168
FC/C=C/C1=C=COC1  278